Computed barriers for different R in [R]C1CO1 with cyanomethanide (hydrogen transfer between molecules) (gas phase, electronic energies; relative to the pair in contact; products in contact; lowest routes found; ±0.03 eV)

R = fluoro: FC1CO1.[CH2-]C#N → CC#N.FC1[CH-]O1

barrier, reaction energy (eV)
- 4-fluorophenyl  1.01  +0.81
- dimethylphosphino  1.05  +0.86
- trifluoromethoxy  0.78  +0.49
- propynyl  0.95  +0.76
- cyano  0.79  +0.49
- 2-hydroxyethyl  1.65  +1.33
- cyclopropyl  1.09  +0.93
- chloro  0.78  +0.50
- chloromethyl  1.06  +0.87
- propargyl  1.09  +0.92
- methoxymethyl  1.14  +0.95
- phenyl  1.00  +0.81
- 4-pyridyl  0.94  +0.70
- amino  1.12  +0.99
- fluoro  0.84  +0.62